Isomers by computed energy, kJ/mol (gas phase, no zero-point energy; best shapes found)

isomer,energy
CC(=N)/C(Cl)=C\N,0
CC1=N[C@@H](N)[C@H]1Cl,62 ± 2
CC1=N[C@H]1[C@@H](N)Cl,105 ± 2

isomer,energy
NC1=N[C@H](Br)C[C@@H]1Cl,0
N=C1N[C@H](Br)C[C@@H]1Cl,15 ± 2
N[C@@]1(Br)N=CC[C@@H]1Cl,38 ± 2
NC1=C(Cl)CC(Br)N1,42 ± 2
NC(=C\Cl)/N=C\CBr,116 ± 2

isomer,energy
C=C=N[C@H]1SBS[C@@H]1Br,0
Br[C@H]1[S+]=CC2=[BH-]S[C@@H]1N2,85 ± 3
Br[C@H]1SCC2=N[C@H]1SB2,112 ± 3

isomer,energy
CCC1=CSS(=O)O1,0
CCc1csoso1,134 ± 2
CCC1[C]SOSO1,243 ± 2

isomer,energy
O=C1C=CC(O)O1,0
O=C=CCC(=O)O,15 ± 1
O=C/C=C/OC=O,67 ± 1
O=C=CC(=O)CO,71 ± 1
O=C=CC(O)C=O,117 ± 1
O=C=C[C@H]1O[C@H]1O,185 ± 1
O=C=C=CC(O)O,193 ± 1
C#COC(O)C=O,277 ± 1

isomer,energy
CN[C@]1(Cl)OCO[C@H]1SC,0
C/N=C(\Cl)C(OCO)SC,33 ± 3
C/N=C(/Cl)C(OCO)SC,46 ± 3

isomer,energy
N#CCC(=O)C(=O)F,0
C=C=NC(=O)C(=O)F,97 ± 2
C#C/N=C(\O)C(=O)F,144 ± 2
N#CCOC(F)=C=O,224 ± 2

isomer,energy
C/C(Cl)=C/CCC#N,0
C=C=NC(C)(Cl)C=C,134 ± 2
C#CN1[C@H](C)[C@@]1(C)Cl,241 ± 2

isomer,energy
C/C=C1/CCNC1=O,0
C=C/C(=C/C)C(N)=O,50 ± 2
C=CC1(C(N)=O)CC1,77 ± 2
C=CC(C=C)=C(N)O,129 ± 2
C=CC1(CC)NC1=O,193 ± 2

isomer,energy
C[SiH]1NCOC(Br)=C1P,0
C=N[Si@H](C)[C@@H](P)C(=O)Br,5 ± 3
C=N[Si@H](C)[C@H](Br)C(=O)P,54 ± 3
C=N[SiH](C)/C(P)=C(\O)Br,55 ± 3
C=N[Si@H](C)[C@H]1P[C@]1(O)Br,79 ± 3